Calculated reactions, lowest barriers found (gas phase, electronic energies; products apart; ±0.5 kcal/mol)

CC(C)(Cl)NCF

| product | reaction energy (kcal/mol) | barrier (kcal/mol) |
|---|---|---|
| CC(C)=NCF.Cl | 18.5 | 29.0 |
| C=NC(C)(C)Cl.F | 13.4 | 50.8 |